Isomers by computed energy, kcal/mol (electronic energies, gas phase; best shapes found; ±0.3 kcal/mol)

| isomer | energy |
|---|---|
| COC1CCCO1 | 0.0 |
| COCCCC=O | 6.4 |
| CCCOCC=O | 7.4 |
| COCC/C=C/O | 15.5 |

| isomer | energy |
|---|---|
| C=C1CCCCCC1 | 0.0 |
| C1CCC2(CC1)CC2 | 1.2 |
| C1CC[C@H]2C[C@H]2CC1 | 5.8 |
| C1CCC(C2CC2)C1 | 8.7 |
| C=CCC/C=C\CC | 18.5 |
| C=CCCCC1CC1 | 24.9 |